Calculated reactions, lowest barriers found (electronic energies, gas phase; products apart)

From COC(C)(O)CC#N
- CC(=O)CC#N.CO: barrier 44.1 ± 0.6 kcal/mol   reaction energy 13.7 ± 0.6 kcal/mol  (loss of methanol)
- C=C=N.COC(C)=O: barrier 45.4 ± 0.6 kcal/mol   reaction energy 24.1 ± 0.6 kcal/mol
- CO/C(C)=C/C#N.O: barrier 62.4 ± 0.6 kcal/mol   reaction energy 16.8 ± 0.6 kcal/mol  (loss of water)
- CC#N.COC(C)=O: barrier 67.9 ± 0.6 kcal/mol   reaction energy -3.8 ± 0.6 kcal/mol
- C=C(CC#N)OC.O: barrier 69.5 ± 0.6 kcal/mol   reaction energy 18.7 ± 0.6 kcal/mol  (loss of water)
- C=C(O)OC.C=C=N: barrier 78.4 ± 0.6 kcal/mol   reaction energy 50.1 ± 0.6 kcal/mol
- C.COC(=O)CC#N: barrier 83.8 ± 0.6 kcal/mol   reaction energy -0.1 ± 0.6 kcal/mol  (loss of methane)
From COCCC(O)OC
- CO.COCCC=O: barrier 45.9 ± 0.3 kcal/mol   reaction energy 15.3 ± 0.3 kcal/mol  (loss of methanol)
- CO/C=C/COC.O: barrier 67.1 ± 0.3 kcal/mol   reaction energy 18.7 ± 0.3 kcal/mol  (loss of water)
- CO.OC1CCOC1: barrier 100.5 ± 0.3 kcal/mol   reaction energy 6.6 ± 0.3 kcal/mol  (loss of methanol)
From COC(O)(CC#N)C(F)(F)F
- CO.N#CCC(=O)C(F)(F)F: barrier 46.4 ± 0.8 kcal/mol   reaction energy 19.1 ± 0.8 kcal/mol  (loss of methanol)
- CO.N#C/C=C(/O)C(F)(F)F: barrier 66.8 ± 0.8 kcal/mol   reaction energy 23.8 ± 0.8 kcal/mol  (loss of methanol)
- CO/C(=C\C#N)C(F)(F)F.O: barrier 68.9 ± 0.8 kcal/mol   reaction energy 17.1 ± 0.8 kcal/mol  (loss of water)
- CC#N.COC(=O)C(F)(F)F: barrier 76.5 ± 0.8 kcal/mol   reaction energy 1.3 ± 0.8 kcal/mol